Calculated reactions, lowest barriers found (gas phase, no zero-point energy; relative to separate molecules)

COC(C)=C=O.c1ccncc1
* CO[C@]1(C)C(=O)[C@@H]2C=C[C@H]1C=N2, reaction energy -18.0 ± 0.9 kcal/mol, barrier 35.4 ± 0.9 kcal/mol  ([4+2] cycloaddition)
C=C(C)C(C)=C=O.c1ccncc1
* CC(=C=O)[C@]1(C)C[C@H]2C=C[C@@H]1N=C2, reaction energy 1.8 ± 0.9 kcal/mol, barrier 35.1 ± 0.9 kcal/mol  ([4+2] cycloaddition)
* CC(C)=C(C)C(=O)c1ccccn1, reaction energy -27.7 ± 0.9 kcal/mol, barrier 44.5 ± 0.9 kcal/mol  (addition)
* CC(C)=C(C)C(=O)c1ccncc1, reaction energy -26.5 ± 0.9 kcal/mol, barrier 71.5 ± 0.9 kcal/mol  (addition)
* C=C(C)C(C)(C=O)c1ccccn1, reaction energy -21.2 ± 0.9 kcal/mol, barrier 73.8 ± 2.2 kcal/mol  (addition)
* C=C(CC1C=CCN=C1)C(C)=C=O, reaction energy 11.3 ± 0.9 kcal/mol, barrier 75.7 ± 0.9 kcal/mol  (addition)
O=C=CCC=O.c1ccncc1
* O=CC[C@H]1C(=O)[C@H]2C=C[C@@H]1N=C2, reaction energy -10.8 ± 0.9 kcal/mol, barrier 37.7 ± 0.9 kcal/mol  ([4+2] cycloaddition)
* O=CC[C@H]1C(=O)[C@@H]2C=C[C@H]1C=N2, reaction energy -10.4 ± 0.9 kcal/mol, barrier 39.6 ± 0.9 kcal/mol  ([4+2] cycloaddition)
CC(=C=O)c1ccc(C)cc1.c1cc[nH]c1
* CC1=C[C@H]2C(=C(C)C(=O)[C@@H]3C=CN[C@@H]32)C=C1, reaction energy -0.8 ± 1.1 kcal/mol, barrier 30.9 ± 1.1 kcal/mol  ([4+2] cycloaddition)
O=C=CCCCO.c1cc[nH]c1
* O=C(CCCCO)n1cccc1, reaction energy -35.8 ± 0.8 kcal/mol, barrier 46.3 ± 0.8 kcal/mol  (addition)
* OCCC/C=C(/O)C1C=CN=C1, reaction energy 0.8 ± 0.8 kcal/mol, barrier 46.7 ± 0.8 kcal/mol  (addition)
* O=C(/C=C/CCO)C1C=CNC1, reaction energy -4.9 ± 0.8 kcal/mol, barrier 47.0 ± 0.8 kcal/mol  (addition)
* O=C[C@H](CCCO)[C@H]1C=CN=C1, reaction energy -5.6 ± 0.8 kcal/mol, barrier 68.3 ± 0.8 kcal/mol  (addition)
N#CCCC=C=O.c1cc[nH]c1
* N#CCC/C=C1/O[C@H]2C=C[C@@H]1N2, reaction energy 9.6 ± 0.8 kcal/mol, barrier 21.9 ± 0.8 kcal/mol  ([4+2] cycloaddition)
* N#CCCC(=C=O)C1C=CCN1, reaction energy 3.4 ± 0.8 kcal/mol, barrier 53.5 ± 0.8 kcal/mol  (addition)
* O=C=CCC=C=NC1C=CNC1, reaction energy 32.4 ± 0.8 kcal/mol, barrier 55.9 ± 0.9 kcal/mol  (addition)
* O=C1N=C2CC[C@H]1[C@@H]1NC=C[C@H]21, reaction energy 10.8 ± 0.8 kcal/mol, barrier 66.1 ± 0.8 kcal/mol